Computed reactions, easiest found (gas phase, electronic energies; products apart; ±0.6 kcal/mol)

Reactant: CCC1(Cl)CC(=O)C1
Product: C=C(Cl)CC.C=C=O
Reaction energy: 25 kcal/mol
Barrier: 51 kcal/mol

Reactant: CCC1(Cl)CC(=O)C1
Product: CCC1=CC(=O)C1.Cl
Reaction energy: 18 kcal/mol
Barrier: 53 kcal/mol

Reactant: CCC1(Cl)CC(=O)C1
Product: CC=C1CC(=O)C1.Cl
Reaction energy: 21 kcal/mol
Barrier: 57 kcal/mol

Reactant: CCC1(Cl)CC(=O)C1
Product: C=C(CC)CC(=O)Cl
Reaction energy: -7 kcal/mol
Barrier: 60 kcal/mol

Reactant: CCC1(Cl)CC(=O)C1
Product: CCC(C)(Cl)C=C=O
Reaction energy: 1 kcal/mol
Barrier: 84 kcal/mol